[1,3] hydrogen shift, calculated reaction energy and barrier (gas phase, no zero-point energy; closed-shell steps only; from a machine-learned potential, ±0.6 kcal/mol)

(reaction energy, barrier; kcal/mol)
- COP(=O)(OC)OCNC(C)=O → COP(=O)(OC)OC/N=C(\C)O: +16, 50
- C=C(F)C(=O)NC → C=C(F)/C(O)=N\C: +17, 51
- CC(O)C(F)=C=NN → CC(O)/C(F)=C/N=N: -13, 52
- NC1=NC2=CC2O1 → N=C1NC2=CC2O1: +5, 54
- NC/C=C(/N)N/C=C\O → NCC/C(N)=N/C=C\O: -14, 58
- CC(=O)CSC(=O)CN(C)C → C/C(O)=C\SC(=O)CN(C)C: +10, 65
- O=CCSC(=O)CC=O → O=CCC(=O)S/C=C/O: +7, 66
- C#CCSC(=O)CS(C)(=O)=O → C#CCS/C(O)=C/S(C)(=O)=O: +11, 66
- CSC(=O)CC(F)F → CS/C(O)=C\C(F)F: +20, 68
- CC(=O)NCC(=O)SCCN → C=C(O)NCC(=O)SCCN: +25, 68
- CC(=O)NCSC(=O)CCl → C=C(O)NCSC(=O)CCl: +25, 68
- CC#CCC(=O)SC → CC#C/C=C(\O)SC: +13, 70
- CSC(=O)CCC(C)=O → C=C(O)CCC(=O)SC: +13, 70
- CC#CCSC(C)=O → C=C(O)SCC#CC: +21, 70
- CC(C)CSC(=O)CCC#N → CC(C)CS/C(O)=C\CC#N: +21, 71
- CSC(=O)Cc1ccc(F)cc1 → CS/C(O)=C/c1ccc(F)cc1: +16, 71
- CN(C)CC(=O)SCN → CN(C)/C=C(/O)SCN: +18, 71
- CC(=O)SCBr → C=C(O)SCBr: +20, 71
- CC(=O)CCSC(C)=O → CC(=O)SC/C=C(\C)O: +12, 71
- CC(=O)CCSC(C)=O → C=C(O)CCSC(C)=O: +12, 72
- CC(=O)SCC(F)(F)F → C=C(O)SCC(F)(F)F: +21, 72
- CC(=O)OCSC(=O)CC(F)F → C=C(O)OCSC(=O)CC(F)F: +29, 75
- N#CCSC(=O)CCCO → N#CCS/C(O)=C/CCO: +11, 76
- CC(=O)OCSC(=O)CC#N → C=C(O)OCSC(=O)CC#N: +27, 76
- C=C(O)/C(CN)=N/O → C=C(O)C(CN)N=O: +17, 83